Easiest reactions found, calculated (gas phase, no zero-point energy; reactants and products apart)

NN(CO)[C@@H](F)[C@@H](S)N=O
- NN(CO)[C@@H](F)[C@@H]([S-])[NH+]=O: activation energy 1.24 ± 0.03 eV, energy change +0.61 ± 0.03 eV  ([1,3] hydrogen shift)
- NN(CO)[C@@H](F)[C@H]1SN1O: activation energy 1.94 ± 0.09 eV, energy change +0.30 ± 0.03 eV
- C=O.NN[C@@H](F)[C@@H](S)N=O: activation energy 2.17 ± 0.03 eV, energy change +0.97 ± 0.03 eV  (loss of formaldehyde)
- NN(CO)C(F)/C(S)=N\O: activation energy 2.90 ± 0.03 eV, energy change -0.50 ± 0.03 eV  ([1,3] hydrogen shift)
CCN=O.NN1[SiH2]C1S
- CCN1O[SiH2]C(NN)S1: activation energy 1.02 ± 0.03 eV, energy change -2.76 ± 0.03 eV
C=C(CF)CC#CCO
- CC1(CF)CC1=C=CO: activation energy 2.30 ± 0.03 eV, energy change +0.48 ± 0.03 eV
- OCC1=CC=C(CF)C1: activation energy 3.00 ± 0.03 eV, energy change -1.53 ± 0.03 eV
- C#CCF.C=C=CCO: activation energy 3.13 ± 0.03 eV, energy change +1.75 ± 0.03 eV
- FCC1CC#CCOC1: activation energy 3.50 ± 0.03 eV, energy change +0.53 ± 0.03 eV
- C#CCC(=C)CF.C=O: activation energy 3.84 ± 0.03 eV, energy change +0.87 ± 0.03 eV  (loss of formaldehyde)
CC=C=C(CO)OC
- C=O.CCC#CCO: activation energy 2.21 ± 0.01 eV, energy change +0.61 ± 0.01 eV  (loss of formaldehyde)
- C=O.CCC#COC: activation energy 2.36 ± 0.02 eV, energy change +1.33 ± 0.01 eV  (loss of formaldehyde)
- C=CC#CCO.CO: activation energy 3.15 ± 0.01 eV, energy change +0.89 ± 0.01 eV  (loss of methanol)
- C=C(C#CC)OC.O: activation energy 3.45 ± 0.02 eV, energy change +0.34 ± 0.01 eV  (loss of water)
- CC=C=C=CO.CO: activation energy 3.70 ± 0.01 eV, energy change +1.02 ± 0.02 eV  (loss of methanol)
CC#CP1CC1C
- C=CCP=C=CC: activation energy 1.70 ± 0.02 eV, energy change +0.25 ± 0.02 eV
- C=C=C=PCCC: activation energy 3.34 ± 0.02 eV, energy change +0.47 ± 0.02 eV
- C=CCC(C)C#P: activation energy 3.54 ± 0.02 eV, energy change -0.33 ± 0.02 eV
- CC=C=P/C=C/C: activation energy 3.70 ± 0.02 eV, energy change +0.05 ± 0.02 eV
CC/C=C(/C)C(O)Br
- Br.CC/C=C(/C)C=O: activation energy 1.06 ± 0.03 eV, energy change +0.42 ± 0.02 eV  (loss of hydrogen bromide)
- Br.C/C=C/C(C)=C/O: activation energy 1.34 ± 0.02 eV, energy change +0.66 ± 0.03 eV  (loss of hydrogen bromide)
- C/C=C/C(C)=C/Br.O: activation energy 3.14 ± 0.02 eV, energy change +0.46 ± 0.02 eV  (loss of water)
- C.C=C/C(C)=C(/O)Br: activation energy 3.56 ± 0.09 eV, energy change +0.78 ± 0.02 eV  (loss of methane)
C=CC1(N)CN1C
- C=NC/C(N)=C\C: activation energy 1.13 ± 0.02 eV, energy change -0.76 ± 0.02 eV
- C=CC(=N)CNC: activation energy 1.71 ± 0.09 eV, energy change -0.72 ± 0.02 eV
- C=C[C-](N)[N+](=C)C: activation energy 1.83 ± 0.02 eV, energy change +0.65 ± 0.02 eV  (ring opening)
C#CC1C=C(OC)C1=O
- C#C/C=C/C(=C=O)OC: activation energy 1.19 ± 0.02 eV, energy change +0.34 ± 0.02 eV  (ring opening)
- C#C[C@@H]1C(=O)[C@@H]1C(C)=O: activation energy 3.23 ± 0.02 eV, energy change -0.07 ± 0.02 eV
- C#CC1=C(O)C(OC)=C1: activation energy 3.98 ± 0.02 eV, energy change +1.77 ± 0.02 eV  ([1,3] hydrogen shift)
- COC1=CC2=C1OC=C2: activation energy 4.59 ± 0.02 eV, energy change +1.09 ± 0.02 eV